Computed barriers and reaction energies (electronic energies, gas phase; reactants and products apart)

C=CC[CH2:1][O:2][CH:3](C)C=[CH2:4]>>C/[CH:3]=C/[CH3:4].C=CC[CH:1]=[O:2]
broken C1–H5, O2–C3; formed C4–H5
ΔE = +4.5 ± 0.4 kcal/mol, barrier 45.8 ± 0.4 kcal/mol

CC(OC[CH2:2]C=[CH2:1])[CH:3]=[CH2:4]>>C[C@H]1OC[CH:2]=C[CH2:1][C@H:3]1[CH3:4]
broken C2–H5; formed C1–C3, C4–H5
ΔE = -18.5 ± 0.4 kcal/mol, barrier 51.3 ± 0.4 kcal/mol

C=CCC[O:1][CH:2](C=C)[CH3:3]>>C=CCC[OH:1].C=C[CH:2]=[CH2:3]
broken O1–C2, C3–H4; formed O1–H4
ΔE = +14.3 ± 0.4 kcal/mol, barrier 68.8 ± 0.4 kcal/mol

C=C[CH:3](C)OCC[CH:2]=[CH2:1]>>C=C[C@:3]1(C)OCC[C@H:2]1[CH3:1]
broken C3–H4; formed C1–H4, C2–C3
ΔE = -20.8 ± 0.4 kcal/mol, barrier 83.3 ± 0.5 kcal/mol

C=CC(OCC[CH:2]=[CH2:1])[CH3:3]>>C=CC1OCC[CH2:2][CH2:1][CH2:3]1
broken C3–H4; formed C1–C3, C2–H4
ΔE = -15.0 ± 0.4 kcal/mol, barrier 100.5 ± 0.4 kcal/mol

* * *

C=CS[C:1](N)=[S:2].CN1C(=[S:4])[NH:3]1>>C=CS[C:1](N)([SH:2])[S:4]C1=[N:3]N1C
broken N3–H5; formed C1–S4, S2–H5
ΔE = +11.6 ± 0.8 kcal/mol, barrier 28.7 ± 0.8 kcal/mol

CN1C(=[S:4])[NH:3]1.NC(=S)S[CH:2]=[CH2:1]>>CN1C([S:4][CH2:1][CH2:2]SC(N)=S)=[N:3]1
broken N3–H5; formed C1–S4, C2–H5
ΔE = -16.6 ± 0.8 kcal/mol, barrier 30.7 ± 0.9 kcal/mol

* * *

C/C(C=[O:2])=N/C#[CH:1]>>CC1=C[O:2][CH:1]=C=N1
formed C1–O2
ΔE = +20.3 ± 0.5 kcal/mol, barrier 41.0 ± 0.5 kcal/mol

C/C(=N/C#[CH:1])[CH:2]=O>>CC(N=C=[CH2:1])=[C:2]=O
broken C2–H3; formed C1–H3
ΔE = -6.0 ± 0.5 kcal/mol, barrier 48.8 ± 0.5 kcal/mol

C/[C:2](=N/C#[CH:1])[CH:3]=O>>C[CH:2]1N=C=[CH:1][C:3]1=O
broken C3–H4; formed C1–C3, C2–H4
ΔE = +14.8 ± 0.6 kcal/mol, barrier 67.1 ± 0.6 kcal/mol

C/[C:2](=N/C#[CH:1])[CH:3]=[O:4]>>C[C@:2]12N=C=[CH:1][C@H:3]1[O:4]2
formed C1–C3, C2–O4
ΔE = +51.1 ± 2.1 kcal/mol, barrier 69.6 ± 0.5 kcal/mol